[R]CC(=O)ON=C: calculated barriers against R (gas phase, electronic energies; closed-shell steps only; lowest routes found; machine-learned potential, ±0.7 kcal/mol)

R = cyano: C=NOC(=O)CC#N → N#CCC(=O)OC=N

barrier, kcal/mol
C=NOC(=O)CC#N → N#CCC(=O)OC=N: 66.3
C=NOC(=O)CBr → N=COC(=O)CBr: 71.7
C=NOC(=O)CCl → N=COC(=O)CCl: 71.9
C=NOC(=O)COC(F)(F)F → N=COC(=O)COC(F)(F)F: 73.8
C=NOC(=O)CCC(C)=O → CC(=O)CCC(=O)OC=N: 79.0
C=NOC(=O)COc1ccccc1 → N=COC(=O)COc1ccccc1: 79.6
C=NOC(=O)CC1CO1 → N=COC(=O)CC1CO1: 79.9
C=NOC(=O)Cc1ccco1 → N=COC(=O)Cc1ccco1: 80.1
C=NOC(=O)Cc1ccccc1 → N=COC(=O)Cc1ccccc1: 80.3
C=NOC(=O)CCC(=O)O → N=COC(=O)CCC(=O)O: 80.6
C=NOC(=O)CC#CC → CC#CCC(=O)OC=N: 80.7
C=CCCC(=O)ON=C → C=CCCC(=O)OC=N: 80.8
C=CCC(=O)ON=C → C=CCC(=O)OC=N: 81.5
C=NOC(=O)CC → CCC(=O)OC=N: 81.6
C=NOC(=O)CC(C)(C)C → CC(C)(C)CC(=O)OC=N: 81.9